Computed reactions, easiest found (gas phase, electronic energies; products apart; closed-shell steps only)

Reactions of N=CC(F)CN(N)N
  N[C@H]1NN(N)C[C@@H]1F   barrier 41.4 ± 0.6 kcal/mol   energy change -11.3 ± 0.6 kcal/mol
  N.N=CC(F)CN=N   barrier 55.5 ± 0.6 kcal/mol   energy change -7.4 ± 0.6 kcal/mol  (loss of ammonia)
  F.N=C/C=C/N(N)N   barrier 61.5 ± 0.6 kcal/mol   energy change 3.9 ± 0.6 kcal/mol  (loss of hydrogen fluoride)
  N/C=C(/F)CN(N)N   barrier 67.3 ± 0.6 kcal/mol   energy change 0.9 ± 0.6 kcal/mol  ([1,3] hydrogen shift)
  F.N=C=CCN(N)N   barrier 72.9 ± 0.6 kcal/mol   energy change 17.8 ± 0.6 kcal/mol  (loss of hydrogen fluoride)
  C#N.NN(N)CCF   barrier 106.5 ± 2.1 kcal/mol   energy change 9.4 ± 0.6 kcal/mol  (loss of hydrogen cyanide)

Reactions of C#CCCSCC1CC1
  C#CCCSC/C=C/C   barrier 69.6 ± 2.1 kcal/mol   energy change -9.7 ± 0.6 kcal/mol
  C#CCCSCC(=C)C   barrier 70.9 ± 2.1 kcal/mol   energy change -8.6 ± 0.6 kcal/mol
  C#CCCS/C=C/CC   barrier 74.1 ± 2.1 kcal/mol   energy change -8.4 ± 0.6 kcal/mol

Reactions of CCSCCCO
  C=CCSCC.O   barrier 71.4 ± 0.5 kcal/mol   energy change 12.8 ± 0.5 kcal/mol  (loss of water)
  C=C.OCCCS   barrier 75.7 ± 0.5 kcal/mol   energy change 24.9 ± 0.5 kcal/mol  (loss of ethylene)

Reactions of C=C(C)CC(C)(C)F
  C=C(C)C=C(C)C.F   barrier 58.1 ± 0.6 kcal/mol   energy change 15.8 ± 0.6 kcal/mol  (loss of hydrogen fluoride)
  C=C(C)CC(=C)C.F   barrier 58.3 ± 0.6 kcal/mol   energy change 17.4 ± 0.6 kcal/mol  (loss of hydrogen fluoride)
  C=C(C)C.C=C(C)F   barrier 64.3 ± 0.6 kcal/mol   energy change 25.7 ± 0.6 kcal/mol
  CC1(C)CC(C)(F)C1   barrier 75.0 ± 2.1 kcal/mol   energy change 3.4 ± 0.6 kcal/mol
  C=C(C)C(C)(C)CF   barrier 86.5 ± 0.6 kcal/mol   energy change 7.5 ± 0.6 kcal/mol